Computed reactions, easiest found (gas phase, electronic energies; relative to separate molecules; products apart, ions in contact; closed-shell steps only)

From O=C1CC(P)CCS1
* C=C(O)SCCC=P, barrier 55.6 ± 0.6 kcal/mol   energy change 35.1 ± 0.6 kcal/mol
* O=C1CC(CCS)P1, barrier 66.9 ± 0.6 kcal/mol   energy change 18.5 ± 0.6 kcal/mol
* OC1=CC(P)CCS1, barrier 67.3 ± 0.6 kcal/mol   energy change 14.1 ± 0.6 kcal/mol
* O=C=CC(P)CCS, barrier 68.0 ± 0.6 kcal/mol   energy change 27.9 ± 0.6 kcal/mol
* C=CC(P)CC(O)=S, barrier 71.7 ± 0.6 kcal/mol   energy change 19.8 ± 0.6 kcal/mol
* O=CCC(P)CC=S, barrier 73.2 ± 0.6 kcal/mol   energy change 27.4 ± 0.6 kcal/mol
* PC1CCOC(=S)C1, barrier 80.8 ± 0.7 kcal/mol   energy change 14.6 ± 0.6 kcal/mol
* CC(=O)SCCC=P, barrier 86.4 ± 0.6 kcal/mol   energy change 13.1 ± 0.6 kcal/mol
* CCSC(=O)CC=P, barrier 103.4 ± 0.6 kcal/mol   energy change 14.1 ± 0.6 kcal/mol

From C/C=C(\C)C(Cl)OC
* C=C/C(C)=C/OC.Cl, barrier 40.6 ± 0.6 kcal/mol   energy change 17.5 ± 0.6 kcal/mol
* C=C/C(C)=C\OC.Cl, barrier 45.2 ± 0.6 kcal/mol   energy change 18.2 ± 0.6 kcal/mol
* C=O.CC/C(C)=C\Cl, barrier 54.8 ± 0.6 kcal/mol   energy change 14.2 ± 0.6 kcal/mol
* C.C/C=C(\C)C(=O)Cl, barrier 88.8 ± 2.1 kcal/mol   energy change -8.5 ± 0.6 kcal/mol

From CN(N)O.N=C1SCC1=O
* C[NH+](N)O.N#CC(=O)C[S-], barrier 15.4 ± 0.7 kcal/mol   energy change 0.9 ± 0.7 kcal/mol
* CN(O)NC(=O)CS.[C-]#[NH+], barrier 42.3 ± 0.7 kcal/mol   energy change 0.7 ± 0.7 kcal/mol
* CSC(=N)C(=O)NN(C)O, barrier 48.7 ± 0.7 kcal/mol   energy change -28.8 ± 0.7 kcal/mol

From C=CC(F)N(C)CO
* C=CC(F)NC.C=O, barrier 44.7 ± 0.6 kcal/mol   energy change 17.5 ± 0.6 kcal/mol
* C/C=C/F.C/N=C/O, barrier 56.7 ± 0.6 kcal/mol   energy change 8.6 ± 0.6 kcal/mol
* C[C@@H]1OCN(C)[C@@H]1F, barrier 60.4 ± 0.6 kcal/mol   energy change -11.5 ± 0.6 kcal/mol
* CN1COCCC1F, barrier 70.1 ± 0.6 kcal/mol   energy change -13.1 ± 0.6 kcal/mol
* CN(CO)C/C=C/F, barrier 77.3 ± 2.1 kcal/mol   energy change 7.4 ± 0.6 kcal/mol